Calculated reactions, lowest barriers found (gas phase, electronic energies; relative to the pair in contact; products in contact; ±0.6 kcal/mol)

C=C(C)C1=CC1.C[O-]
* C=C(C)C1(OC)[CH-]C1, Ea = 3.9 kcal/mol, ΔE = -10.1 kcal/mol
* C=C([CH2-])C1=CC1.CO, Ea = 6.4 kcal/mol, ΔE = -0.9 kcal/mol
* [CH-]=C(COC)C(=C)C, Ea = 20.6 kcal/mol, ΔE = -21.0 kcal/mol

---

C1=C(C2CCC2)C1.[Br-]
* [CH2-]/C(=C/Br)C1CCC1, Ea = 33.8 kcal/mol, ΔE = 17.0 kcal/mol
* [CH2-]/C=C(/Br)C1CCC1, Ea = 37.9 kcal/mol, ΔE = 14.3 kcal/mol
* BrC/C=[C-]/C1CCC1, Ea = 38.0 kcal/mol, ΔE = 27.3 kcal/mol
* BrC/C=[C-]\C1CCC1, Ea = 39.3 kcal/mol, ΔE = 27.3 kcal/mol